Lowest calculated barriers found (electronic energies, gas phase; relative to separate molecules; ±0.9 kcal/mol)

# COC(=O)OCc1ccccc1.F

| product | barrier (kcal/mol) | reaction energy (kcal/mol) | kind |
|---|---|---|---|
| COC(O)(F)OCc1ccccc1 | 31.7 | 6.5 | addition |
| COC(=O)OCC1(F)C=CC=CC1 | 61.0 | 20.0 | addition |
| COC(=O)OCC1=CC=CCC1F | 63.1 | 19.9 | addition |
| COC(=O)OCC1=CCC(F)C=C1 | 63.3 | 20.8 | addition |
| COC(=O)OCC1=CC(F)CC=C1 | 64.0 | 20.9 | addition |
| COC(=O)OC[C@H]1C=CC=C[C@@H]1F | 65.9 | 21.8 | addition |